Loss of ethane: 12 computed examples (gas phase, electronic energies; products apart; closed-shell steps only; machine-learned potential)

barrier, reaction energy in kcal/mol
CCC(CCCl)(OC)OC → CC.COC(=CCCl)OC: 108.2 ± 0.7, +25.2 ± 0.7
CCB(N)OC → CC.NB1CO1: 90.0 ± 0.4, +39.5 ± 0.4
CCB(C)SC → C=BSC.CC: 75.7 ± 0.4, +49.6 ± 0.4
CCC(CCF)(OC)OC → CC.COC(=CCF)OC: 108.6 ± 0.7, +20.1 ± 0.7
CCC(Cl)C(C)(C)CC → C=C(C)C(Cl)CC.CC: 114.4 ± 0.6, +21.6 ± 0.6
CCC(CS(C)=O)(OC)OC → CC.COC(=CS(C)=O)OC: 112.0 ± 0.8, +22.8 ± 0.8
C=C(CN)C(=N)CC → C=C(C#N)CN.CC: 102.6 ± 0.6, +7.7 ± 0.6
CCC/C(CC)=C(/N)O → C=C(CC)C(N)=O.CC: 62.1 ± 0.7, -2.8 ± 0.6
CCC(S)(CC)C(=O)CCl → CC.CCC(=S)C(=O)CCl: 77.5 ± 2.2, +20.2 ± 0.7
COC(C)(OC)OC → CC.COC(=O)OC: 113.2 ± 2.0, -19.2 ± 0.3
CCC(S)(OC)OC → CC.COC(=S)OC: 76.8 ± 0.6, +3.5 ± 0.6
C=COCP(S)CC → C=COCP=S.CC: 62.9 ± 0.6, +19.8 ± 0.6